Isomers by computed energy, kcal/mol (electronic energies, gas phase; best shapes found; machine-learned potential, ±0.5 kcal/mol)

| isomer | energy |
|---|---|
| CC(C)C(=O)PN | 0 |
| CC(C)=C(O)PN | 10 |
| CC(C)/C(O)=P\N | 14 |